Easiest calculated reactions found for ClCC1CC1, by partner (gas phase, no zero-point energy; reactants and products apart; closed-shell steps only; from a machine-learned potential)

| partner | products | barrier (kcal/mol) | reaction energy (kcal/mol) |
|---|---|---|---|
| methylborane | CB[C@H]1C[C@H]1CCl.[H][H] | 21.1 ± 0.5 | -3.3 ± 0.5 |
| dimethylborane | CB(C)[C@H]1C[C@H]1CCl.[H][H] | 29.3 ± 0.6 | -1.2 ± 0.6 |
| boron trifluoride | FB(F)Cl.FCC1CC1 | 40.5 ± 0.7 | 21.2 ± 0.6 |
| hydroxyborane | OB[C@H]1C[C@@H]1CCl.[H][H] | 41.9 ± 0.5 | -1.8 ± 0.5 |
| methanol | COCC1CC1.Cl | 44.0 ± 0.5 | 2.6 ± 0.5 |
| cyclopentadiene | Cl[C@H](C1CC1)[C@H]1C=CCC1 | 51.6 ± 0.7 | -21.6 ± 0.7 |
| 1,3-butadiene | C/C=C\CC(Cl)C1CC1 | 51.8 ± 2.1 | -23.5 ± 0.6 |
| N,N-dimethylvinylamine | C[C@H]([C@H](Cl)C1CC1)N(C)C | 61.5 ± 0.7 | -19.1 ± 0.7 |